[1,5] hydrogen shift: 6 computed examples (electronic energies, gas phase; closed-shell steps only; from a machine-learned potential, ±0.6 kcal/mol)

barrier in kcal/mol
- OCNCC(Cl)=C=S → O/C=[NH+]/C/C(Cl)=C/[S-]: 29
- O=CC1=CBC=C1 → O=CC1=CCB=C1: 56
- C/N=C1\C=CC(C)CN1 → C=NC1=CCC(C)CN1: 90
- C=N/C=C(/C)CF → C/N=C\C(C)=C/F: 40
- Cc1c[nH]c(Br)c1C → CC1=C(C)C(Br)=NC1: 46
- C/C(CCl)=C(/C=S)ON → C=C(CCl)/C(=C/S)ON: 63